Easiest reactions found, calculated (gas phase, no zero-point energy; products apart; ±3 kJ/mol)

Start: CC(C)CC(C)CO/C=C/N

| product | reaction energy (kJ/mol) | barrier (kJ/mol) |
|---|---|---|
| C=C(C)CC(C)C.NCC=O | +20 | 209 |